Easiest computed reactions found for CC(=O)N/C=C/C#N, by partner (electronic energies, gas phase; relative to separate molecules; machine-learned potential, ±0.8 kcal/mol)

ozone: CC(=O)N[C@H]1OOO[C@@H]1C#N, barrier 5 kcal/mol, ΔE -45 kcal/mol
isoprene: CC(=O)N[C@H]1CC(C)=CC[C@@H]1C#N, barrier 21 kcal/mol, ΔE -42 kcal/mol
methanol: COC(C)(O)N/C=C/C#N, barrier 38 kcal/mol, ΔE -1 kcal/mol
nitrone: CC(=O)N[C@H]1ON(C)C[C@@H]1C#N, barrier 9 kcal/mol, ΔE -29 kcal/mol
furan: CC(=O)N[C@H]1[C@H](C#N)[C@@H]2C=C[C@H]1O2, barrier 23 kcal/mol, ΔE -8 kcal/mol